Isomers by computed energy, eV (gas phase, electronic energies; best shapes found; ±0.03 eV)

| isomer | energy |
|---|---|
| NCC(F)C1=CCC=C1 | 0.00 |
| C=CC1=CCNCC1F | 0.18 |
| C=C1CC=C1C(F)CN | 1.20 |
| C=C=C(C=C)C(F)CN | 1.38 |
| C=C1/C(=C/C)C1(F)CN | 2.02 |

| isomer | energy |
|---|---|
| CCC(Br)ON=O | 0.00 |
| CCC(Br)[N+](=O)[O-] | 0.11 |
| CC/C(Br)=[N+](\[O-])O | 0.69 |
| CC/C(Br)=[N+](/[O-])O | 0.71 |